Loss of formic acid, calculated barrier and reaction energy (gas phase, electronic energies; products apart; closed-shell steps only)

barrier, reaction energy in kJ/mol
CO[C@H](C)[C@H](C)OC=O → C=CC(C)OC.O=CO: 225 ± 2, 75 ± 2
C=C=C(OCO)/C(C)=C/C → CC#C/C(C)=C/C.O=CO: 193 ± 2, -50 ± 2
O=C[C@](O)(OO)[C@](F)(Cl)OO → O=C(O)C(F)(Cl)OO.O=CO: 165 ± 9, -327 ± 3
CNC(C)CC(O)O → CNC(C)C.O=CO: 351 ± 2, 8 ± 2
CO[C@H](C)[C@H](C)OC=O → C/C=C(/C)OC.O=CO: 226 ± 2, 62 ± 2
CC(C=O)(NCl)OO → CC(=O)NCl.O=CO: 182 ± 9, -315 ± 2